Isomers, calculated energies in kcal/mol (gas phase, no zero-point energy; best shapes found; ±0.7 kcal/mol)

isomer,energy
C=C[C@]12CC[C@H](N1)P=C2C,0.0
C=C[C@]12CC[C@H](N1)PC2=C,3.5
C=CPC1CCC(C=C)=N1,5.1
C=CC1(C(C)=P)CCC=N1,11.1
C=C[C@]12CC[C@H]([NH2+]1)P=C2[CH2-],32.9
C=[C-][C@]12CC[C@H]([NH2+]1)PC2=C,72.3

isomer,energy
C=C(C)CC(=N)OCCC(C)=O,0.0
CC(=O)CCOC1=NC(C)(C)C1,6.8
C=C1CNC(OCCC(C)=O)C1,9.2

isomer,energy
N=C(CC(N)=O)OCc1ccccc1,0.0
NC(=O)/C=C(/N)OCc1ccccc1,10.3
N=C([O-])CC(=[NH2+])OCc1ccccc1,45.0

isomer,energy
CNC(=O)CC(C)(C)C,0.0
COC(=N)CC(C)(C)C,16.4
CO/C(N)=C/C(C)(C)C,32.1
CO/C(N)=C\C(C)(C)C,32.9

isomer,energy
CC(=N)OCc1cccs1,0.0
C=C1SC=CC1NC(C)=O,1.9
C=C(N)OCc1cccs1,15.7
C[C@]1(N)OC=C2SC=C[C@@H]21,16.1
CC(=N)O/C=C1/CC=CS1,18.3

isomer,energy
C=NCCN=C=O,0.0
O=C=NCN1CC1,14.8
C=NC(=O)N1CC1,22.1
O=C/N=C/N1CC1,24.8
C=NCCOC#N,26.0
O=C1N2CCN1C2,32.1